Computed activation energies (electronic energies, gas phase; closed-shell steps only; from a machine-learned potential)

C[C@H]1C[C@H](CN)[C@H]1O

| product | barrier (kcal/mol) | kind |
|---|---|---|
| CC(C=O)CCCN | 78.0 ± 0.6 |  |
| CCCC(C=O)CN | 78.2 ± 0.6 |  |


C#CS[C@H](C)[C@@]1(N)CN1

| product | barrier (kcal/mol) | kind |
|---|---|---|
| CC1S[C-]=C[NH+]2CC12N | 30.7 ± 0.6 | ring closure (ring of 6) |
| C=C=S.C=CC1(N)CN1 | 39.0 ± 0.6 |  |
| C/C=C(/N)NCC=C=S | 48.8 ± 0.7 |  |
| C#CSC(C)C(=N)CN | 50.2 ± 2.1 |  |
| C#CSC(C)C1=NC1.N | 56.5 ± 0.6 | loss of ammonia |


COC=C=NCCN

| product | barrier (kcal/mol) | kind |
|---|---|---|
| C=CN.COCC#N | 37.7 ± 0.6 |  |
| C=N.C=N/C=C\OC | 49.5 ± 0.6 |  |
| C#CNCCN.C=O | 56.5 ± 0.6 | loss of formaldehyde |
| C=N.CN=C=COC | 79.9 ± 2.1 |  |


CCOC(=O)CCS

| product | barrier (kcal/mol) | kind |
|---|---|---|
| CCOC1(O)CCS1 | 44.6 ± 0.6 |  |
| CCO.O=C1CCS1 | 53.1 ± 0.6 | loss of ethanol |
| C=C.O=C(O)CCS | 55.2 ± 0.6 | loss of ethylene |
| CCO/C(O)=C/CS | 78.6 ± 0.6 | [1,3] hydrogen shift |